Isomers by computed energy, kcal/mol (electronic energies, gas phase; best shapes found; machine-learned potential, ±0.7 kcal/mol)

C=N/N=C/CCN/N=C/F < C=NN1C=CCNN1CF < CN1C2C=CNN(CF)N21
0.0, 14.6, 28.2

---

NC(=O)[SiH2]NCOP < N=C(OP)[SiH2]NCO < NC1(OP)OCN[SiH2]1
0.0, 15.4, 19.9